[3,3] sigmatropic shift: 6 computed examples (electronic energies, gas phase; closed-shell steps only; from a machine-learned potential, ±0.5 kcal/mol)

(barrier, reaction energy; kcal/mol)
O=N[C@@H]1SC(=O)[C@@H]1C#CC=S>>O=C1C=C=C(C=S)O/N=C\S1  31.5  -4.6
C#CC1(C)OC(=C)CCC1=C>>C=C1CCC(=O)CC=C=C1C  27.1  -20.1
C#CC1(C)OC(=C)CCC1=C>>C#CC(C)=C1CCC(=O)CC1  35.0  -25.1
C=C=C=CC(Cl)N=C>>C#CC(=C)C/N=C\Cl  27.1  -12.2
C=CC(=C)OC(=O)CCC>>C=C=CCOC(=O)CCC  55.4  +13.5
COC1=CCC1C(Cl)=C=O>>COC1=CCC1OC#CCl  63.9  +42.0